Isomers, calculated energies in kcal/mol (gas phase, electronic energies; best shapes found)

CO/C=[N+](\CS)N=N  0
COC[N+]1=NNSC1  0
COCN(CS)[N+]#N  15 ± 1

---

C=C1CCC(C)(CBr)S1  0
CC1(S)CC/C(=C\Br)C1  4 ± 1
C=C1CC[C@](C)(S)[C@@H]1Br  5 ± 1
C=C(CBr)CCC(C)=S  16 ± 1
C=C(CBr)C/C=C(\C)S  20 ± 1
C=C(S)CCC(=C)CBr  21 ± 1

---

N=C(C=C=S)N=O  0
NC(=C=C=S)N=O  5 ± 2
NC1=NOSC#C1  34 ± 2

---

C=C1CN(O)C(=S)N1  0
CC1=NC(=S)N(O)C1  0
Cc1cn(O)c(S)n1  1 ± 1
CC1=NC(S)=[N+]([O-])C1  9 ± 1
CC1C=[N+](O)C([S-])=N1  13 ± 1
CC1=NC(=S)[NH+]([O-])C1  35 ± 1
C=C(C)/N=C1/SN1O  49 ± 1

---

COP(=O)(Cc1cccs1)OC  0
COP(=O)(/C=C1/CC=CS1)OC  18 ± 1
COP(O)(=Cc1cccs1)OC  38 ± 1
COP(=O)(CC=C=CC=S)OC  48 ± 1
CO[PH]1(OC)C=C2SC=CC2O1  65 ± 1

---

CB(C)Cc1cccs1  0
CB(C)/C=C1/C=CCS1  9 ± 1
CB(C)/C=C1\C=CCS1  10 ± 1
C=C=CC(=S)CB(C)C  45 ± 1
C=[B-](C)CC1=[S+]CC=C1  47 ± 1

---

CCC(=O)C(C)S  0
CCOC(=S)CC  6 ± 1
CCC(=S)C(C)O  9 ± 1
C/C=C(\S)C(C)O  12 ± 1
C/C=C(/S)C(C)O  14 ± 1
C=CC(O)(S)CC  15 ± 1
CC[C@]1(S)O[C@@H]1C  24 ± 1

---

COP(C)(=O)OCCF  0
COP1(C)(F)OCCO1  3 ± 1
COP1(C)(O)OCC1F  42 ± 1
C=P(O)(OC)OCCF  44 ± 1
COP1(C)(O)OC1CF  45 ± 1
CP1(O)(OCCF)CO1  49 ± 1

---

CB(C)Cc1ccco1  0
C=C1C=CC(B(C)C)O1  15 ± 1
C=C=CC(=O)CB(C)C  25 ± 1
CB(C)C=C=CCC=O  28 ± 1
CB(C)CC=C=CC=O  30 ± 1
CB(C)C=C=C/C=C\O  31 ± 1

---

COP(C)(=O)OCC(F)F  0
COP1(C)(O)OCC1(F)F  39 ± 1
C=P(O)(OC)OCC(F)F  43 ± 1
COP1(C)(O)OC1C(F)F  47 ± 1